Calculated reactions (electronic energies, gas phase; products apart; closed-shell steps only)

C[C@@H]1[C@@H](C)C(=[CH2:1])[CH2:2][O:3][CH2:4]1>>C[C@H]([C@@H](C)C([CH3:1])=[CH2:2])[CH:4]=[O:3]
broken C2–O3, C4–H5; formed C1–H5
barrier 250 ± 2 kJ/mol, ΔE = 2 ± 2 kJ/mol

C=C1C[O:1][CH2:2][C@H:3](C)[C@H]1C>>C=C(C[OH:1])C(C)[C:3](C)=[CH2:2]
broken O1–C2, C3–H4; formed O1–H4
barrier 351 ± 2 kJ/mol, ΔE = 48 ± 2 kJ/mol

C=C1[C@H](C)[C@@H](C)[CH2:3][O:2][CH2:1]1>>C=C(C(C)C(C)[CH3:3])[CH:1]=[O:2]
broken C1–H4, O2–C3; formed C3–H4
barrier 388 ± 9 kJ/mol, ΔE = -8 ± 2 kJ/mol

C=C1COC[C@H:1]([CH3:2])[C@H:3]1C>>C=C(COC[CH:1]=[CH2:2])[CH2:3]C
broken C1–C3, C2–H4; formed C3–H4
barrier 451 ± 2 kJ/mol, ΔE = 101 ± 2 kJ/mol

CC[C@:1]1(C)[CH2:2][C@H:3]1SC>>CC/[C:1](C)=[C:3](/SC)[CH3:2]
broken C1–C2, C3–H4; formed C2–H4
barrier 300 ± 2 kJ/mol, ΔE = -28 ± 2 kJ/mol

CC[C@@:1]1([CH3:2])[C@H](SC)[CH2:3]1>>CC[C:1](C(SC)[CH3:3])=[CH2:2]
broken C1–C3, C2–H4; formed C3–H4
barrier 327 ± 3 kJ/mol, ΔE = -23 ± 2 kJ/mol

CC[C@:1]1([CH3:2])C[C@H:3]1SC>>CC[C:1](C[CH2:3]SC)=[CH2:2]
broken C1–C3, C2–H4; formed C3–H4
barrier 366 ± 2 kJ/mol, ΔE = -17 ± 2 kJ/mol

O=NC1=N[NH:1][NH:2]1>>O=NC(N=[NH:1])=[NH:2]
broken N1–N2
barrier 105 ± 2 kJ/mol, ΔE = -74 ± 9 kJ/mol

O=NC1=[N:1][NH:2]N1>>[O-]/N=C1/[NH+]=[N:2][NH:1]1
broken N2–H3; formed N1–H3
barrier 182 ± 2 kJ/mol, ΔE = 8 ± 2 kJ/mol

N1=C(N=[O:1])N[NH:2]1>>N1=[N:2]N/C1=N\[OH:1]
broken N2–H3; formed O1–H3
barrier 321 ± 2 kJ/mol, ΔE = -72 ± 2 kJ/mol

C[C:1]1([OH:2])CC=N[O:3]1>>C[C:1](C/C=N\[OH:3])=[O:2]
broken C1–O3, O2–H4; formed O3–H4
barrier 184 ± 2 kJ/mol, ΔE = 25 ± 2 kJ/mol

C[C:1]1([OH:2])C[CH:3]=N[O:4]1>>C[C:1](C[CH2:3]N=[O:4])=[O:2]
broken C1–O4, O2–H5; formed C3–H5
barrier 226 ± 2 kJ/mol, ΔE = 85 ± 2 kJ/mol

C[C:1]1([OH:2])ON=C[CH2:3]1>>C[c:1]1onc[cH:3]1.[OH2:2]
broken C1–O2, C3–H4; formed O2–H4
barrier 238 ± 2 kJ/mol, ΔE = -4 ± 2 kJ/mol

O[C:2]1([CH3:1])CC=N[O:3]1>>O[C:2](C/C=N\[OH:3])=[CH2:1]
broken C1–H4, C2–O3; formed O3–H4
barrier 264 ± 2 kJ/mol, ΔE = 68 ± 2 kJ/mol

C1=NO[C:2]([CH3:1])([OH:3])C1>>C1=NO[C:2](=[CH2:1])C1.[OH2:3]
broken C1–H4, C2–O3; formed O3–H4
barrier 285 ± 2 kJ/mol, ΔE = 88 ± 2 kJ/mol

CC1(O)C[CH:1]=[N:2]O1>>CC1(O)C[C:1][NH:2]O1
broken C1–H3; formed N2–H3
barrier 306 ± 2 kJ/mol, ΔE = 147 ± 2 kJ/mol

COC/[CH:1]=C/[CH2:2][O:3]C=[CH2:4]>>COC[CH:1](C=[CH2:2])[CH2:4]C=[O:3]
broken C2–O3; formed C1–C4
barrier 151 ± 2 kJ/mol, ΔE = -71 ± 2 kJ/mol

C=COC/[CH:1]=C/[CH2:2][O:3][CH3:4]>>C=COC[CH2:1]C=[CH2:2].[O:3]=[CH2:4]
broken C2–O3, C4–H5; formed C1–H5
barrier 206 ± 2 kJ/mol, ΔE = 36 ± 2 kJ/mol

C=[CH:4][O:3][CH2:2]/C=[CH:1]/COC>>C=[C:4]=[O:3].COC[CH2:1]C=[CH2:2]
broken C2–O3, C4–H5; formed C1–H5
barrier 216 ± 2 kJ/mol, ΔE = 20 ± 2 kJ/mol

COC/C=C/[CH2:1]OC=[CH2:2]>>COC/C=C/[CH-:1]/[O+]=C\[CH3:2]
broken C1–H3; formed C2–H3
barrier 239 ± 2 kJ/mol, ΔE = 152 ± 2 kJ/mol

COC/C=C/C[O:1][CH:2]=[CH2:3]>>COC/C=C/C[OH:1].[CH:2]#[CH:3]
broken O1–C2, C3–H4; formed O1–H4
barrier 346 ± 2 kJ/mol, ΔE = 143 ± 2 kJ/mol

C=COC/[CH:2]=[CH:1]/CO[CH3:3]>>C=COC[CH2:2][CH:1]1CO[CH2:3]1
broken C3–H4; formed C1–C3, C2–H4
barrier 408 ± 2 kJ/mol, ΔE = -3 ± 2 kJ/mol

CC(C)[O:3][CH2:2][CH2:1]C>>CC(C)[OH:3].C[CH:1]=[CH2:2]
broken C1–H4, C2–O3; formed O3–H4
barrier 307 ± 1 kJ/mol, ΔE = 64 ± 1 kJ/mol

CC(C)[O:3][CH2:2]C[CH3:1]>>C1[CH2:1][CH2:2]1.CC(C)[OH:3]
broken C1–H4, C2–O3; formed C1–C2, O3–H4
barrier 430 ± 1 kJ/mol, ΔE = 96 ± 1 kJ/mol

NCC(=S)/C(C#[CH:1])=C/[CH3:2]>>NCC(=S)C(=C=[CH2:1])C=[CH2:2]
broken C2–H3; formed C1–H3
barrier 213 ± 3 kJ/mol, ΔE = 18 ± 3 kJ/mol

CC[C@@:1]1(CN)[C@H:2]2[BH:3][C@@H:4]12>>CC/[C:1](CN)=[CH:2]\[CH:4]=[BH:3]
broken C1–C4, C2–B3
barrier 140 ± 2 kJ/mol, ΔE = 41 ± 2 kJ/mol

CC[C@@]1(CN)[C@H:1]2[BH:2][C@@H:3]12>>CCC1(CN)[C:1]([BH2:2])=[CH:3]1
broken C1–H4, B2–C3; formed B2–H4
barrier 348 ± 2 kJ/mol, ΔE = 90 ± 2 kJ/mol